Calculated barriers (electronic energies, gas phase; machine-learned potential, ±0.6 kcal/mol)

From CO[C@]1(O)C[C@H]1CN=O
* CO.O=NCC1CC1=O, barrier 51.3 kcal/mol  (loss of methanol)
* COC(=O)C(C)CN=O, barrier 52.6 kcal/mol